Calculated reactions, lowest barriers found (gas phase, electronic energies; closed-shell steps only; machine-learned potential, ±3 kJ/mol)

product, barrier, reaction energy (kJ/mol)

CC(=O)[C@]1(C)C[SiH2][C@H]2N[C@]21C
CC(=O)[C@]1(C)C[SiH-][C@H]2[NH2+][C@]21C	258	189  (hydrogen shift)
CC(=O)C1(C)C[SiH2]CN=C1C	272	-33
C=C1[C@H](N)[SiH2]C[C@@]1(C)C(C)=O	287	-18
CC(=O)[C@](C)(C=[SiH2])[C@@]1(C)CN1	398	187